Calculated reactions (gas phase, electronic energies; relative to separate molecules)

reactant: Nc1ccc(C[CH:1]=[O:2])cc1.[SH2:3]
product: Nc1ccc(C[CH:1]([OH:2])[SH:3])cc1
bonds: broken S3–H4; formed C1–S3, O2–H4
barrier: 35.4 ± 0.8 kcal/mol

reactant: N[c:2]1cc[c:1](CC=O)cc1.[SH2:3]
product: N[C@H:2]1C=C[C@:1](CC=O)([SH:3])C=C1
bonds: broken S3–H4; formed C1–S3, C2–H4
barrier: 56.5 ± 0.8 kcal/mol

reactant: [SH2:3].[SiH3]C[CH:1]=[O:2]
product: [SiH3]C[CH:1]([OH:2])[SH:3]
bonds: broken S3–H4; formed C1–S3, O2–H4
barrier: 32.0 ± 0.4 kcal/mol

reactant: O=CC[SiH3:1].[SH2:2]
product: O=CC[SiH2:1][SH:2].[H:3][H:4]
bonds: broken Si1–H3, S2–H4; formed Si1–S2, H3–H4
barrier: 47.3 ± 0.3 kcal/mol

reactant: O=C[CH2:1][SiH3:2].[SH2:3]
product: O=C[CH3:1].[SiH3:2][SH:3]
bonds: broken C1–Si2, S3–H4; formed C1–H4, Si2–S3
barrier: 57.3 ± 0.3 kcal/mol

reactant: O=[CH:1]C[SiH3].[SH2:2]
product: O=[C:1](C[SiH3])[SH:2].[H:3][H:4]
bonds: broken C1–H3, S2–H4; formed C1–S2, H3–H4
barrier: 63.3 ± 0.4 kcal/mol

reactant: O=[CH:1][CH2:2][SiH3].[SH2:3]
product: O=[CH:1][SH:3].[SiH3][CH3:2]
bonds: broken C1–C2, S3–H4; formed C1–S3, C2–H4
barrier: 67.2 ± 0.4 kcal/mol